Calculated relative energies of isomers, eV (gas phase, no zero-point energy; best shapes found; machine-learned potential, ±0.03 eV)

CC1CNC(=O)N1CS < CC1CNC(OCS)=N1 < CC1CN=C(OCS)N1 < CC(C)=NC(=N)OCS < CC/C=N\C(=N)OCS < C=CCNC(=N)OCS
0.00, 0.96, 1.06, 1.34, 1.61, 1.74

CC(C)CC(C)(N)C(=S)Cl < CC(N)CC(C)(C)C(=S)Cl < CC1(C)C[C@@](C)(N)[C@@]1(S)Cl
0.00, 0.03, 0.14